Isomers by computed energy, kcal/mol (gas phase, electronic energies; best shapes found; from a machine-learned potential, ±0.4 kcal/mol)

| isomer | energy |
|---|---|
| N/C=C(\O)C=S | 0.0 |
| N/C=C(/O)C=S | 8.0 |
| N=C/C(O)=C\S | 9.4 |
| [NH2+]=C/C([O-])=C\S | 27.2 |
| OC1(C=S)CN1 | 28.8 |
| OC1=CNC1S | 36.0 |